Computed reactions and their energies (electronic energies, gas phase; products apart; closed-shell steps only; ±3 kJ/mol)

**CCC(C)(O)S[SiH2]CBr**
  CCC(C)=S.O[SiH2]CBr   ΔE = +18 kJ/mol
  CC[C@]1(C)O[Si@@H](CBr)S1.[H][H]   ΔE = -20 kJ/mol
  C=C(O)CC.S[SiH2]CBr   ΔE = +83 kJ/mol
  CCC(C)=O.S[SiH2]CBr   ΔE = +34 kJ/mol
  CC[C@](C)(O)S[Si@@H](C)Br   ΔE = -163 kJ/mol
  C=C(CC)S[SiH2]CBr.O   ΔE = +70 kJ/mol
  C/C=C(/C)S[SiH2]CBr.O   ΔE = +54 kJ/mol

**COCON1CCNC1**
  C1=NCNC1.COCO   ΔE = -88 kJ/mol
  C=NCCNOCOC   ΔE = +50 kJ/mol
  C=O.CON1CCNC1   ΔE = +71 kJ/mol
  C1=NCNC1.C=O.CO   ΔE = -13 kJ/mol